Calculated relative energies of isomers, kcal/mol (gas phase, no zero-point energy; best shapes found; from a machine-learned potential)

| isomer | energy |
|---|---|
| COC1NCON1 | 0.0 |
| CO/C=N\CON | 8.6 ± 0.5 |
| C=NC(NO)OC | 11.7 ± 0.5 |

---

| isomer | energy |
|---|---|
| C=N/C(C)=C(\[SiH3])Cl | 0.0 |
| CC1=NCC1([SiH3])Cl | 3.2 ± 0.5 |
| C=C1NCC1([SiH3])Cl | 10.0 ± 0.5 |
| CC1=NC1([SiH3])CCl | 16.0 ± 0.5 |
| CC1=[NH+]CC1([SiH2-])Cl | 40.2 ± 0.5 |

---

| isomer | energy |
|---|---|
| F/C(=C/C1=CCO1)CBr | 0.0 |
| O/C=C/C#CC(F)CBr | 0.0 |
| C=C(F)C#CC(Br)CO | 3.8 ± 0.6 |
| OCCC#C/C(F)=C/Br | 5.6 ± 0.6 |
| OCC=C=C=C(F)CBr | 14.1 ± 0.6 |
| F[C@@H](C#C[C@@H]1CO1)CBr | 20.2 ± 0.6 |

---

| isomer | energy |
|---|---|
| CC(=O)c1ccc(C)cc1 | 0.0 |
| Cc1ccc(CC=O)cc1 | 9.0 ± 0.4 |
| Cc1ccc(C2CO2)cc1 | 30.2 ± 0.4 |
| CC1=CC/C(=C\C=O)C=C1 | 33.6 ± 0.4 |
| CC1C=CC(=C2CO2)C=C1 | 66.4 ± 0.4 |
| CC12C=CC(=CCO1)C=C2 | 91.8 ± 0.5 |
| C[C@H]1C=C[C@@]2(C=C1)[C@@H]1O[C@@H]12 | 98.2 ± 0.5 |

---

| isomer | energy |
|---|---|
| CB(N)CC=N | 0.0 |
| CC(BN)C=N | 10.8 ± 0.4 |
| CBNCC=N | 17.6 ± 0.4 |
| C[BH-]1[NH2+]C1C=N | 36.9 ± 0.4 |
| C=[BH-][NH2+]CC=N | 65.2 ± 0.4 |
| CB[NH2+]/C=C/[NH-] | 87.9 ± 0.4 |

---

| isomer | energy |
|---|---|
| C[C@@H]1N[C@](C)(C=N)CO1 | 0.0 |
| C[C@H]1OC[C@@]2(C)[C@@H](N)N12 | 11.7 ± 0.6 |
| C=C(C=N)COC(C)N | 13.0 ± 0.6 |
| C=COCC(C)(N)C=N | 16.6 ± 0.6 |
| C[C@@H]1[NH2+][C@](C)([C-]=N)CO1 | 64.2 ± 0.6 |

---

| isomer | energy |
|---|---|
| N#CC(=N)C(F)Cl | 0.0 |
| N#C[C@]1(F)N[C@@H]1Cl | 16.5 ± 0.5 |
| N#C[C@@]1(Cl)N[C@H]1F | 17.0 ± 0.5 |
| N#C[C-](Cl)/[NH+]=C/F | 34.9 ± 0.5 |

---

| isomer | energy |
|---|---|
| CC(=O)CN | 0.0 |
| NCCC=O | 6.0 ± 0.3 |
| N/C=C\CO | 12.9 ± 0.4 |
| N/C=C/CO | 13.8 ± 0.4 |
| C=COCN | 18.9 ± 0.4 |
| OCC1CN1 | 27.0 ± 0.3 |
| NC1COC1 | 28.6 ± 0.3 |
| NCC1CO1 | 28.8 ± 0.3 |
| [O-]C1C[NH2+]C1 | 65.4 ± 0.4 |
| [NH3+]C[C-]1CO1 | 99.2 ± 0.3 |

---

| isomer | energy |
|---|---|
| C[C@@H]1CCN(O)[C@H](C)N1C | 0.0 |
| CC1CC[NH+]([O-])C(C)N1C | 14.6 ± 0.7 |
| CC[C@@H](C)N(C)[C@@H](C)N=O | 21.7 ± 0.7 |

---

| isomer | energy |
|---|---|
| C=C(C(=N)Br)C(N)F | 0.0 |
| C=C(Br)C(=N)C(N)F | 2.9 ± 0.6 |
| [NH-]C1=C(Br)C[NH2+]C1F | 44.0 ± 0.6 |